Easiest reactions found, calculated (gas phase, electronic energies; products apart; from a machine-learned potential)

product, barrier, reaction energy (kcal/mol)

CO[C@@H]1[C@H]2N[C@@]21Br
CO/C=C\C(=N)Br	33 ± 1	-51 ± 1
CO[C@@H]1C=N[C@@H]1Br	56 ± 1	-32 ± 1

---

CC1CON=C(O)P1C
CC1CONC(=O)P1C	37 ± 1	-6 ± 1
CC(C=O)P(C)C(=N)O	54 ± 2	-35 ± 1
C/P=C(/O)N=O.C=CC	62 ± 1	48 ± 2